Easiest reactions found, calculated (electronic energies, gas phase; relative to separate molecules; products apart, ions in contact; closed-shell steps only; machine-learned potential)

From OCSC(F)S
  C=O.F.S=CS   activation energy 31.4 ± 0.4 kcal/mol; ΔE = +23.3 ± 0.4 kcal/mol
  F.OCSC=S   activation energy 40.3 ± 0.4 kcal/mol; ΔE = +0.5 ± 0.4 kcal/mol  (loss of hydrogen fluoride)
  FC=S.OCS   activation energy 40.9 ± 0.4 kcal/mol; ΔE = +17.6 ± 0.4 kcal/mol
  C=O.FC(S)S   activation energy 53.5 ± 0.4 kcal/mol; ΔE = +20.0 ± 0.4 kcal/mol  (loss of formaldehyde)

---

From S=CSN1CC=NOC1
  C1=NCON=C1.C1SS1   activation energy 47.2 ± 0.6 kcal/mol; ΔE = +9.0 ± 0.6 kcal/mol
  [S+]#CSN1CC[N-]OC1   activation energy 52.3 ± 2.1 kcal/mol; ΔE = +50.0 ± 2.1 kcal/mol  ([1,5] hydrogen shift)
  C=[N+](C/C=N\[O-])SC=S   activation energy 55.7 ± 0.6 kcal/mol; ΔE = +46.6 ± 0.6 kcal/mol  (ring opening)
  N=CCN(C=O)SC=S   activation energy 57.3 ± 2.1 kcal/mol; ΔE = -42.3 ± 0.6 kcal/mol
  C=NCC(N=O)SC=S   activation energy 64.0 ± 2.1 kcal/mol; ΔE = +16.4 ± 0.7 kcal/mol

---

From CO[C@H]1C=CB[C@@H](N)O1
  C=O.[NH2+]=C[BH2-]/C=C\C=O   activation energy 37.5 ± 0.6 kcal/mol; ΔE = +31.4 ± 0.6 kcal/mol  (loss of formaldehyde)
  COC1C=C[BH-](C=N)[OH+]1   activation energy 56.4 ± 0.7 kcal/mol; ΔE = -0.9 ± 0.6 kcal/mol

---

From CNC/C(CC=O)=N/N
  CNCC1=NNC(O)C1   activation energy 30.1 ± 0.6 kcal/mol; ΔE = -10.6 ± 0.6 kcal/mol
  CNC[C@]1(N=N)C[C@H]1O   activation energy 31.3 ± 0.6 kcal/mol; ΔE = +23.8 ± 0.6 kcal/mol
  CN1C/C(=N/N)CC1O   activation energy 51.0 ± 0.7 kcal/mol; ΔE = -7.6 ± 0.6 kcal/mol
  C=C(CNC)N=N.C=O   activation energy 66.9 ± 0.7 kcal/mol; ΔE = +41.1 ± 0.6 kcal/mol  (loss of formaldehyde)

---

From C#CCNF.CC1(S)C=CN1
  C[C@]1(S)N=C[C@@H]1/C=C/CNF   activation energy 35.2 ± 0.8 kcal/mol; ΔE = -46.9 ± 0.8 kcal/mol  (addition)
  C=C(CNF)[C@H]1C=N[C@]1(C)S   activation energy 37.3 ± 0.8 kcal/mol; ΔE = -47.2 ± 0.8 kcal/mol  (addition)
  C=C(CNF)SC1(C)C=CN1   activation energy 53.6 ± 0.8 kcal/mol; ΔE = -39.3 ± 0.8 kcal/mol  (addition)

---

From ON1CC1(O)OC(=S)Br
  O=C(S)Br.O=C1CN1O   activation energy 23.6 ± 0.6 kcal/mol; ΔE = +8.9 ± 0.6 kcal/mol
  O=C(Br)SC/C(O)=N/O   activation energy 27.0 ± 0.6 kcal/mol; ΔE = -48.6 ± 0.6 kcal/mol
  Br.OC12CN1OC(=S)O2   activation energy 29.6 ± 0.7 kcal/mol; ΔE = -2.9 ± 0.7 kcal/mol  (loss of hydrogen bromide)
  O=C(Br)SC/C(O)=N\O   activation energy 31.6 ± 0.7 kcal/mol; ΔE = -43.8 ± 0.6 kcal/mol
  O[C@]12CN1O[C@](S)(Br)O2   activation energy 40.3 ± 0.7 kcal/mol; ΔE = -2.6 ± 0.6 kcal/mol
  O=C(CNO)OC(=S)Br   activation energy 46.6 ± 0.6 kcal/mol; ΔE = -23.0 ± 0.6 kcal/mol
  O=C(S)Br.OC1=CN1O   activation energy 48.0 ± 0.7 kcal/mol; ΔE = +36.8 ± 0.6 kcal/mol

---

From CCOCC(NC)C(C)C
  CCO[CH-]C([NH2+]C)C(C)C   activation energy 71.5 ± 0.7 kcal/mol; ΔE = +67.1 ± 0.7 kcal/mol  ([1,3] hydrogen shift)

---

From CN(O)C1CCO1
  C/[N+]([O-])=C/CCO   activation energy 24.9 ± 0.5 kcal/mol; ΔE = -12.7 ± 0.5 kcal/mol
  CN(O)[C]CCO   activation energy 48.2 ± 0.5 kcal/mol; ΔE = +19.2 ± 0.5 kcal/mol
  C=NC1CCO1.O   activation energy 63.4 ± 0.5 kcal/mol; ΔE = -20.2 ± 0.5 kcal/mol  (loss of water)
  CN1CCOC1O   activation energy 69.2 ± 2.1 kcal/mol; ΔE = -50.1 ± 0.5 kcal/mol

---

From CN/C(F)=N\SCO
  C=O.CN/C(F)=[NH+]\[S-]   activation energy 23.1 ± 0.6 kcal/mol; ΔE = +23.9 ± 0.6 kcal/mol  (loss of formaldehyde)

---

From CN(P)CCO.N=C(Br)CO
  CN(CCO)[PH2](Br)C(=N)CO   activation energy 23.2 ± 0.8 kcal/mol; ΔE = -4.3 ± 0.9 kcal/mol
  C[NH+](P)CCO.N#CCO.[Br-]   activation energy 32.7 ± 0.8 kcal/mol; ΔE = -17.8 ± 0.8 kcal/mol  (loss of bromide)
  CN(P)CCOC(N)(Br)CO   activation energy 47.0 ± 0.8 kcal/mol; ΔE = -14.1 ± 0.8 kcal/mol  (addition)

---

From C=C1COC1=O.C[C@H]1P[C@@]1(O)P
  C=C(CO)C(=O)O[C@@]1(P)P[C@@H]1C   activation energy 40.1 ± 0.9 kcal/mol; ΔE = -26.6 ± 0.8 kcal/mol
  C=C(CO)C(=O)P[C@]1(O)P[C@@H]1C   activation energy 52.0 ± 0.8 kcal/mol; ΔE = -17.5 ± 0.8 kcal/mol
  C=C1CO[C@]1(O)P1[C@H](C)[C@]1(O)P   activation energy 52.9 ± 0.8 kcal/mol; ΔE = +0.8 ± 0.8 kcal/mol  (addition)
  C[C@H]1P(CC2=C(O)OC2)[C@@]1(O)P   activation energy 54.7 ± 0.8 kcal/mol; ΔE = -0.9 ± 0.8 kcal/mol  (addition)
  C=C(C=O)COP1[C@H](C)[C@]1(O)P   activation energy 59.4 ± 0.8 kcal/mol; ΔE = -21.7 ± 0.8 kcal/mol
  C=C(C=O)COP[C@]1(O)P[C@@H]1C   activation energy 60.6 ± 0.8 kcal/mol; ΔE = -22.2 ± 0.9 kcal/mol

---

From C/[NH+]=C(/C)O[BH-](C)C
  CBOC(C)(C)NC   activation energy 35.3 ± 0.6 kcal/mol; ΔE = -14.7 ± 0.6 kcal/mol  ([1,3] shift of a group)
  C.CB(C)OC(C)=N   activation energy 67.8 ± 0.6 kcal/mol; ΔE = -19.6 ± 0.6 kcal/mol  (loss of methane)
  C.CN[C]OB(C)C   activation energy 86.8 ± 0.6 kcal/mol; ΔE = +15.9 ± 0.6 kcal/mol  (loss of methane)
  C.C=[BH-]O/C(C)=[NH+]\C   activation energy 89.4 ± 0.6 kcal/mol; ΔE = +34.8 ± 0.6 kcal/mol  (loss of methane)
  C.CBC.CN=C=O   activation energy 96.0 ± 0.6 kcal/mol; ΔE = +30.1 ± 0.6 kcal/mol